Computed reactions and their energies (gas phase, no zero-point energy; relative to separate molecules; ±0.4 kcal/mol)

reaction, reaction energy (kcal/mol)
C=C1O[C@H](O)C[C@H](C)[C@H]1O>>CC(=O)[C@H](O)[C@@H](C)CC=O  -9.1
C=C1O[C@H](O)C[C@H](C)[C@H]1O>>C=C(O)[C@H](O)[C@@H](C)CC=O  5.5
C=C1O[C@H](O)C[C@H](C)[C@H]1O>>C=CCC(O)O/C(C)=C\O  18.0
C=C1O[C@H](O)C[C@H](C)[C@H]1O>>CC(=O)[C@H](O)[C@@H](C)/C=C\O  0.8
C=C1O[C@H](O)C[C@H](C)[C@H]1O>>C[C@H]1C[C@@H](O)CC(=O)[C@@H]1O  -18.5
C=C1O[C@H](O)C[C@H](C)[C@H]1O>>C=C(OC=O)C(O)C(C)C  1.6
C=C1O[C@H](O)C[C@H](C)[C@H]1O>>C=C(C=O)OC(O)CCC  8.6
C=C1O[C@H](O)C[C@H](C)[C@H]1O>>C=CO[C@H](O)C[C@H](C)C=O  11.7
C=NC1SC1=O.CO[SiH](C)S>>C=N[C@H]1S[C@]1(O)S[Si@H](C)OC  -11.1